Partners for N=Cc1ccncc1: lowest computed barriers found (electronic energies, gas phase; relative to separate molecules; ±0.8 kcal/mol)

| partner | products | barrier (kcal/mol) | reaction energy (kcal/mol) |
|---|---|---|---|
| phosphaethene | C1=CC2=CNPCC2C=N1 | 11.2 | -24.4 |
| formonitrile oxide | N=CC1=CC2ON=CN2C=C1 | 16.7 | -13.8 |
| isoprene | CC1=CCC(c2ccncc2)NC1 | 19.3 | -32.8 |
| nitrone | CN1C[C@]2(C=N)C=CN=C[C@@H]2O1 | 26.7 | 4.2 |
| borane | BC1C=NCC=C1C=N | 28.4 | -2.8 |
| methylborane | CBC1C=NC=C/C1=C/N | 29.2 | -8.7 |
| phenol | OC1=C[C@H]2C=C[C@@H]1N[C@H]2c1ccncc1 | 36.8 | 15.8 |
| pyrrole | N=C[C@]12C=CN=C[C@H]1[C@@H]1C=C[C@H]2N1 | 37.5 | 28.1 |
| dimethylborane | CB(C)C1C=NC=C/C1=C/N | 41.2 | -7.2 |
| silane | N=CC1=CC([SiH3])N=CC1 | 43.0 | -2.3 |
| hydrogen bromide | N=CC1(Br)C=CN=CC1 | 44.2 | 12.3 |